Easiest computed reactions found for C#CC/C=C\C=O, by partner (gas phase, no zero-point energy; relative to separate molecules; closed-shell steps only; ±0.5 kcal/mol)

- formaldehyde oxide → C#CC[C@@H]1OOC[C@@H]1C=O (barrier -2.5 kcal/mol, reaction energy -63.4 kcal/mol)
- ozone → C#CC[C@@H]1OOO[C@@H]1C=O (barrier 3.3 kcal/mol, reaction energy -53.5 kcal/mol)
- formic acid → C#CC/C=C\C(O)OC=O (barrier 11.5 kcal/mol, reaction energy -9.4 kcal/mol)
- formonitrile oxide → O=C/C=C\Cc1ccno1 (barrier 13.2 kcal/mol, reaction energy -81.7 kcal/mol)
- silane → C#CCC/C=C/O[SiH3] (barrier 57.6 kcal/mol, reaction energy -44.1 kcal/mol)